Calculated reactions (gas phase, no zero-point energy)

CO/C(Br)=C/[CH:1]1[CH:2]=[N:3]1 → CO/C(Br)=C/[CH2:1][C:2]#[N:3] (rearrangement): broken C1–N3, C2–H4; formed C1–H4; energy change -175 ± 2 kJ/mol   barrier 146 ± 9 kJ/mol

CO/C(Br)=[CH:1]/[CH:2]1C=[N:3]1 → COC(Br)=[C:1]=[CH:2]C=[NH:3] (rearrangement): broken C1–H4, C2–N3; formed N3–H4; energy change -37 ± 2 kJ/mol   barrier 174 ± 2 kJ/mol

CO/C(Br)=C/[CH:1]1[CH:2]=[N:3]1 → CO/C(Br)=C/[CH:1]=[C:2]=[NH:3] (rearrangement): broken C1–N3, C2–H4; formed N3–H4; energy change -84 ± 2 kJ/mol   barrier 176 ± 2 kJ/mol